Ring closure (ring of 5), calculated reaction energy (electronic energies, gas phase; ±3 kJ/mol)

(reaction energy; kJ/mol)
- C=C(CN)SC#CO → C=C1C[NH2+]/C(=[C-]\O)S1: 156
- BC1=CCCN1C(Br)=C=C → C=C1[BH2-]C2=CCC[N+]2=C1Br: -124
- C=C=N/C(NC)=C(/C)C=C → C=CC1(C)C[C]N=C1NC: 84
- C#CNC(=S)CCN → NCCc1[nH+][c-]cs1: -8